Hydrogen transfer between molecules, calculated (electronic energies, gas phase; relative to the pair in contact; products in contact; machine-learned potential)

(barrier, reaction energy; kcal/mol)
C=NCBr.[C-]#N → C#N.C=N[CH-]Br: 20.1 ± 0.4, 19.5 ± 0.4
C=NCN.C[O-] → C=N[CH-]N.CO: 17.6 ± 0.4, 16.7 ± 0.4
C/N=C/Oc1ccccc1.C[O-] → CO.[CH2-]/N=C/Oc1ccccc1: 10.7 ± 0.8, 8.2 ± 0.8
C=NCCC#N.C=[NH2+] → C=N.C=[NH+]CCC#N: 4.3 ± 0.6, 3.8 ± 0.6
C/N=C/C=O.C=C[O-] → C=CO.C=N/C=C/[O-]: 9.9 ± 0.6, -7.3 ± 0.6
C/C=N\C.[F-] → C=C[N-]C.F: 3.7 ± 0.3, 2.6 ± 0.3
C=NCCF.[NH4+] → C=[NH+]CCF.N: 1.6 ± 0.4, 0.3 ± 0.4
C/N=C/CCl.[CH2-]C#N → CC#N.C[N-]/C=C/Cl: 9.4 ± 0.6, -1.8 ± 0.6
C/N=C\F.C[O-] → CO.[CH2-]/N=C\F: 10.3 ± 0.4, 7.4 ± 0.4
C=NCc1ccc(C#N)cc1.[OH-] → C=NCc1[c-]cc(C#N)cc1.O: 8.1 ± 0.8, 7.0 ± 0.9